Easiest reactions found, calculated (gas phase, electronic energies; ±0.6 kcal/mol)

{"reactant": "C=C=C(C)C(O)B(C)C", "reactions_kcal_mol": [{"product": "C=C(B(C)C)/C(C)=C\\O", "barrier": 13.3, "reaction_energy": -20.1, "type": "[1,3] shift of a group"}, {"product": "C=C=C(C)C(C)B(C)O", "barrier": 27.0, "reaction_energy": -42.3}, {"product": "C=C(C)[C@@]1(C)B(C)[C@H]1O", "barrier": 42.5, "reaction_energy": 13.1}, {"product": "C#C[C@@]1(C)[C@@H]([OH2+])[B-]1(C)C", "barrier": 57.0, "reaction_energy": 52.2}, {"product": "CB(C)C1OC(C)=C1C", "barrier": 74.3, "reaction_energy": -7.8}]}